Lowest calculated barriers found (electronic energies, gas phase; closed-shell steps only; ±3 kJ/mol)

CC[C@@](C)(Cl)N(C)[C@]1(C)NO1
- CCC(C)(Cl)/[N+](C)=C(/C)O[NH-]: Ea = 175 kJ/mol   reaction energy 121 kJ/mol
- C=C(NO)N(C)C(C)(Cl)CC: Ea = 220 kJ/mol   reaction energy -12 kJ/mol